Isomers by computed energy, eV (gas phase, no zero-point energy; best shapes found)

| isomer | energy |
|---|---|
| COc1ccc(CC(Br)N=O)cc1 | 0.00 |
| COc1ccc2c(c1)[NH+]([O-])C(Br)C2 | 0.18 ± 0.04 |
| COC1=CCC2(C=C1)CC(Br)=NO2 | 0.23 ± 0.04 |
| COC1=C[C@@H]2ON3[C@@H](Br)CC2=C[C@@H]13 | 2.88 ± 0.04 |

---

| isomer | energy |
|---|---|
| COP(=O)([O-])OCCO | 0.00 |
| COCCOP(=O)([O-])O | 0.31 ± 0.03 |
| COP(=O)(O)OCC[O-] | 1.96 ± 0.03 |

---

| isomer | energy |
|---|---|
| COC/C(=N/O)c1cccs1 | 0.00 |
| COCC1=NO[C@@H]2C=CS[C@H]12 | 0.34 ± 0.03 |
| COCC(N=O)c1cccs1 | 0.77 ± 0.03 |
| COC/C(N=O)=C1\C=CCS1 | 1.08 ± 0.03 |
| COC/C(N=O)=C1/C=CCS1 | 1.09 ± 0.09 |
| COC/C(N=O)=C1\CC=CS1 | 1.25 ± 0.03 |

---

| isomer | energy |
|---|---|
| CC1=CC(C(C)(Cl)Cl)=CC1 | 0.00 |
| C=CC(C#CC)C(C)(Cl)Cl | 1.54 ± 0.03 |
| C=C=C1[C@@H](C(C)(Cl)Cl)[C@H]1C | 2.29 ± 0.03 |

---

| isomer | energy |
|---|---|
| C[C@@H]1CC[C@](C)(N)O1 | 0.00 |
| CCC(C)OC(C)=N | 0.16 ± 0.02 |
| CC(=N)CCC(C)O | 0.33 ± 0.02 |
| C/C=C/CC(C)(N)O | 0.47 ± 0.02 |
| C=C(N)CCC(C)O | 0.53 ± 0.02 |
| C=C(N)OC(C)CC | 0.75 ± 0.02 |

---

| isomer | energy |
|---|---|
| C=NOC(=O)/C(O)=C/S | 0.00 |
| C=NOC(=O)C(=O)CS | 0.09 ± 0.03 |
| O=C1ONCO/C1=C/S | 0.22 ± 0.03 |
| C=NOC1(O)SCC1=O | 0.63 ± 0.03 |
| O=C=C(CS)OCN=O | 2.27 ± 0.03 |

---

| isomer | energy |
|---|---|
| C#CCC/C(=N/O)S(C)=O | 0.00 |
| C[S+]1/C(=C\[O-])CCC1N=O | 0.07 ± 0.03 |
| C#CCCC(N=O)S(C)=O | 0.77 ± 0.03 |
| C#CCC/C(=N/[O-])[S+](C)O | 1.06 ± 0.03 |
| C#CCCC(N=O)[S+]([CH2-])O | 2.01 ± 0.03 |

---

| isomer | energy |
|---|---|
| N#C/C(CC(N)=O)=N/O | 0.00 |
| N#CC1=NOC(N)(O)C1 | 0.25 ± 0.03 |
| N=C1NC(=O)CC1N=O | 0.32 ± 0.03 |
| N#CC(CC(N)=O)N=O | 0.66 ± 0.03 |
| N#CCCC(=O)NN=O | 0.79 ± 0.03 |
| N#CC(CC(=N)O)N=O | 1.26 ± 0.03 |
| N#CC(/C=C(\N)O)N=O | 1.60 ± 0.03 |

---

| isomer | energy |
|---|---|
| CC1=NC=CC1N | 0.00 |
| C=C1N=CCC1N | 0.05 ± 0.02 |
| C=C(C=N)/N=C\C | 0.61 ± 0.02 |
| C=C/N=C\CC=N | 0.89 ± 0.02 |
| C=C1[N-]CCC1=[NH2+] | 1.71 ± 0.09 |
| C=C/N=C1/CC1N | 1.82 ± 0.02 |
| C=C1[N-]C=CC1[NH3+] | 1.87 ± 0.02 |

---

| isomer | energy |
|---|---|
| CB1CCC1 | 0.00 |
| C=CCBC | 0.15 ± 0.02 |
| CBC1CC1 | 0.21 ± 0.02 |
| CB=CCC | 0.71 ± 0.02 |